Calculated barriers (electronic energies, gas phase; relative to separate molecules; closed-shell steps only)

Reactant: C[C@@H](N)C#CC[C@@](N)(Br)CS
Product: CC(N)C#CCC(=[NH2+])CS.[Br-]
Barrier: 19.0 ± 0.8 kcal/mol

Reactant: C[C@@H](N)C#CC[C@@](N)(Br)CS
Product: C[C@@H](N)C1=CC[C@@](N)(Br)CS1
Barrier: 65.6 ± 2.1 kcal/mol

Reactant: C[C@@H](N)C#CC[C@@](N)(Br)CS
Product: C=S.C[C@@H](N)C#CC[C@@H](N)Br
Barrier: 88.4 ± 0.8 kcal/mol

---

Reactant: C/N=C/C(C)(C)OC
Product: C=O.CNC=C(C)C
Barrier: 51.3 ± 0.6 kcal/mol

Reactant: C/N=C/C(C)(C)OC
Product: CN=C=C(C)C.CO
Barrier: 76.5 ± 0.6 kcal/mol

---

Reactant: C/C=C/N.NNSCCl
Product: CCC(N)N(N)SCCl
Barrier: 40.8 ± 0.6 kcal/mol

Reactant: C/C=C/N.NNSCCl
Product: C[C@@H](CCl)[C@@H](N)SNN
Barrier: 59.4 ± 0.7 kcal/mol

---

Reactant: CCN(CCNN)C(C)NO
Product: CCN(CCNN)C(C)=N.O
Barrier: 60.2 ± 0.8 kcal/mol

---

Reactant: C=C1CC(N)O1.NC(=O)N1N=CS1
Product: CC(=O)CC=N.N=C(O)N1N=CS1
Barrier: 20.9 ± 0.9 kcal/mol

---

Reactant: C[SiH2]C(O)S.O=C1OC1(Cl)Cl
Product: C[Si@@H](O[C@@H]1OC1(Cl)Cl)[C@@H](O)S
Barrier: 30.3 ± 0.8 kcal/mol